Calculated reactions, lowest barriers found (electronic energies, gas phase; reactants and products apart; from a machine-learned potential, ±4 kJ/mol)

Start: C=CO.C[Si](C)(Cl)CC#N

| product | barrier (kJ/mol) | reaction energy (kJ/mol) |
|---|---|---|
| C[Si](C)(Cl)CC(=N)CC=O | 102 | -54 |
| C[Si](C)(Cl)C=C=NCCO | 204 | 20 |

---

Start: C#[N+][O-].C[Si](C)(Cl)Cc1ccco1

| product | barrier (kJ/mol) | reaction energy (kJ/mol) |
|---|---|---|
| C[Si](C)(Cl)C[C@@H]1C=C[C@@H](C#[N+][O-])O1 | 163 | -10 |
| C#N.CO[Si](C)(Cl)Cc1ccco1 | 211 | -288 |
| [CH]N(O)C[Si](C)(Cl)Cc1ccco1 | 338 | 63 |